Isomers, calculated energies in kcal/mol (gas phase, no zero-point energy; best shapes found)

isomer,energy
C=C([SiH3])/C=C\Cl,0.0
CC([SiH3])=C=CCl,11.8 ± 0.4
CC#CC([SiH3])Cl,12.7 ± 0.4
CC(=[SiH2])/C=C/Cl,15.1 ± 0.4
C#CC(C)([SiH3])Cl,15.9 ± 0.4

isomer,energy
CC1CCNN1C#N,0.0
C=CC(C)N(N)C#N,13.4 ± 0.6
C/C=C/CN=C=NN,23.5 ± 0.6
C=CC(C)N1NC1=N,34.0 ± 0.6

isomer,energy
C=CC[SiH2]OC/C=C/C(F)(F)F,0.0
FC(F)(F)C1CC=C([SiH3])OCC1,13.8 ± 0.8
FC(F)(F)[C@@H]1C=CO[C@H]([SiH3])CC1,18.5 ± 0.8
C=CC([SiH3])OC/C=C/C(F)(F)F,41.6 ± 0.8

isomer,energy
FCc1cccs1,0.0
F/C=C1/CC=CS1,19.6 ± 0.5
FCC1=CC(=S)C1,38.3 ± 0.5
C=C=CC(=S)CF,46.4 ± 0.5
C#C/C=C(/S)CF,48.9 ± 0.5
C#CCC(=S)CF,51.6 ± 0.5
FCC1C=C=CS1,75.7 ± 2.1

isomer,energy
C#CC(=O)CN,0.0
C#CC(=N)CO,3.3 ± 0.4
C#CC(N)C=O,4.2 ± 0.4
NC1=C=COC1,18.2 ± 0.4
C#CC1(N)CO1,20.8 ± 0.4
C#C[C-](N)[O+]=C,56.4 ± 0.4

isomer,energy
CC#COC(=O)B=O,0.0
CC12O[B-]1(C#[O+])C2=O,25.5 ± 0.6
CC12O[B-]13C(=O)[O+]=C32,61.0 ± 0.6